Calculated reactions, lowest barriers found (gas phase, no zero-point energy; relative to the pair in contact; products in contact)

# O=C/C=C/c1cccs1.[OH-]
  O.O=C/C=[C-]/c1cccs1   ΔE = -1.2 ± 0.7 kcal/mol   activation energy 3.4 ± 0.7 kcal/mol
  O.O=C/C=C/c1[c-]ccs1   ΔE = 1.0 ± 0.7 kcal/mol   activation energy 4.9 ± 0.7 kcal/mol
  [O-]C(O)/C=C/c1cccs1   ΔE = -9.4 ± 0.7 kcal/mol   activation energy 7.9 ± 0.7 kcal/mol
  O.O=[C-]/C=C/c1cccs1   ΔE = 9.6 ± 2.1 kcal/mol   activation energy 11.4 ± 0.7 kcal/mol


# O=C/C=C/Cc1ccccc1.[C-]#N
  N#CC(/C=C/[O-])Cc1ccccc1   ΔE = -8.3 ± 0.9 kcal/mol   activation energy 13.6 ± 0.9 kcal/mol
  N#CC1C=C[CH-]C=C1C/C=C/C=O   ΔE = 25.4 ± 0.9 kcal/mol   activation energy 32.3 ± 0.9 kcal/mol
  N#CC(C=O)[CH-]Cc1ccccc1   ΔE = 31.9 ± 0.9 kcal/mol   activation energy 35.7 ± 0.9 kcal/mol


# NCc1ccc(F)cc1.[NH4+]
  N.[NH3+]Cc1ccc(F)cc1   ΔE = -3.8 ± 0.7 kcal/mol   activation energy 0.4 ± 0.7 kcal/mol
  NCC1=CC=C(F)C([NH3+])C1   ΔE = 26.5 ± 0.7 kcal/mol   activation energy 49.6 ± 0.7 kcal/mol


# C=CC=O.[N-]=[N+]=[N-]
  [N-]=[N+]=NC/C=C\[O-]   ΔE = 7.0 ± 0.5 kcal/mol   activation energy 8.7 ± 0.5 kcal/mol
  O=CC1C[N-]N=N1   ΔE = -0.9 ± 0.5 kcal/mol   activation energy 13.8 ± 0.5 kcal/mol
  O=CC1CN=N[N-]1   ΔE = -0.9 ± 0.5 kcal/mol   activation energy 14.9 ± 0.5 kcal/mol
  C=CC1[N-]N=NO1   ΔE = 27.6 ± 0.5 kcal/mol   activation energy 29.5 ± 0.5 kcal/mol


# NCc1ccco1.[NH4+]
  N.[NH3+]Cc1ccco1   ΔE = 0.8 ± 0.6 kcal/mol   activation energy 3.8 ± 0.6 kcal/mol


# CC(=O)OCN.[Cl-]
  CC(=O)[O-].NCCl   ΔE = 12.7 ± 0.5 kcal/mol   activation energy 22.8 ± 0.5 kcal/mol


# O=C/C=C/C(=O)O.O=N[O-]
  O=NOC(/C=C\[O-])C(=O)O   ΔE = 8.5 ± 0.7 kcal/mol   activation energy 11.3 ± 0.7 kcal/mol
  N=O.O=C([O-])/C=C/C(=O)O   ΔE = -22.2 ± 2.1 kcal/mol   activation energy 37.7 ± 0.7 kcal/mol
  O=C/C=C/C(=O)[O-].O=NO   ΔE = -12.8 ± 0.7 kcal/mol   activation energy 44.7 ± 0.7 kcal/mol


# O=C/C=C/CC(=O)O.[Cl-]
  Cl.O=C/C=C/C=C(\[O-])O   ΔE = 7.1 ± 0.6 kcal/mol   activation energy 7.8 ± 0.6 kcal/mol
  O=C/C=C/C([O-])(O)CCl   ΔE = 34.8 ± 0.6 kcal/mol   activation energy 98.0 ± 0.6 kcal/mol


# C=CCN.C=[NH2+]
  N/C=C/CC[NH3+]   ΔE = -39.9 ± 0.4 kcal/mol   activation energy 7.3 ± 0.4 kcal/mol
  C=N.CC1C[NH2+]1   ΔE = -7.1 ± 0.4 kcal/mol   activation energy 19.0 ± 0.4 kcal/mol


# CS/C=C/C=O.[BH4-]
  B.CSC/C=C\[O-]   ΔE = 8.3 ± 0.5 kcal/mol   activation energy 11.9 ± 0.5 kcal/mol
  B.C.O=C/C=C/[S-]   ΔE = -4.2 ± 0.5 kcal/mol   activation energy 25.0 ± 0.5 kcal/mol
  [BH3-]OC/C=C/SC   ΔE = -24.8 ± 0.5 kcal/mol   activation energy 36.9 ± 0.5 kcal/mol
  [BH3-]C(O)/C=C/SC   ΔE = -17.3 ± 0.5 kcal/mol   activation energy 45.0 ± 0.6 kcal/mol
  [BH3-][SH+]C.[CH-]=CC=O   ΔE = 37.1 ± 0.5 kcal/mol   activation energy 54.3 ± 0.5 kcal/mol


# NCOc1ccccc1.[F-]
  C=N.F.[O-]c1ccccc1   ΔE = -11.6 ± 0.7 kcal/mol   activation energy 1.6 ± 0.7 kcal/mol
  Fc1ccccc1.NC[O-]   ΔE = 22.5 ± 0.7 kcal/mol   activation energy 34.4 ± 0.7 kcal/mol


# O=C/C=C/CCO.[CH2-]C#N
  N#CCC(/C=C\[O-])CCO   ΔE = -33.0 ± 0.7 kcal/mol   activation energy 5.8 ± 0.7 kcal/mol